Ring closure (ring of 4): 12 computed examples (electronic energies, gas phase; closed-shell steps only; ±0.6 kcal/mol)

barrier, reaction energy in kcal/mol
- C=N/C(F)=C(/N)OC=N → N=COC1(N)CN=C1F: 42, +1
- FC1=C(Br)CSC(=S)C1=S → FC1=C2SC1(Br)CSC2=S: 60, +39
- C=C(O)/C(N)=C(\C)SC → CSC1(C)CC(O)=C1N: 41, +9
- CC(=O)/C=C\CCN → CC1=CC(CCN)O1: 53, +23
- BC(=C)C(=C)CCC → BC1=C(CCC)CC1: 38, +4
- NC#CC1OCN1N → NC1=[C-]C2OC[N+]12N: 50, +46
- C=C(O)C(=C)CC(C)C → CC(C)CC1=C(O)CC1: 42, +6
- C/C=C([SiH3])/C=N/CF → CC1C([SiH3])=CN1CF: 44, +16
- C=C(NS)/C(O)=C/Cl → OC1=C(NS)CC1Cl: 41, +7
- C=C/N=C(/F)Cl → FC1(Cl)CC=N1: 47, +9
- C=CN=C=NC(Br)SC → CSC(Br)/N=C1\CC=N1: 39, +8
- C/C=N\C=C=CO → CC1N=C/C1=C\O: 34, -11